Hydrogen transfer between molecules, calculated (gas phase, no zero-point energy; relative to the pair in contact; from a machine-learned potential)

barrier in kcal/mol
C=Cc1cccs1.[NH4+] | C=CC1=[S+]C=CC1.N | 18.6 ± 0.6
C=CCOC.C[O-] | C=C[CH-]OC.CO | 7.6 ± 0.3
C=CBr.C[O-] | C=[C-]Br.CO | 1.2 ± 0.3
C=Cc1ccncc1.[CH2-]C#N | C=CC1=C=C[N-]C=C1.CC#N | 18.8 ± 0.8
C=CS(C)=O.C[O-] | CO.[CH-]=CS(C)=O | 14.2 ± 0.5
C=CS(C)=O.[OH-] | C=CS(=C)[O-].O | 4.0 ± 0.4
C=Cc1ccc(C#N)cc1.[OH-] | C=Cc1[c-]cc(C#N)cc1.O | 5.8 ± 0.8
C=C[Si](C)(C)C.[OH-] | C=[C-][Si](C)(C)C.O | 9.5 ± 0.5
C=Cc1ccc(N)cc1.C[O-] | C=[C-]c1ccc(N)cc1.CO | 10.2 ± 0.8
C=CS(C)=O.[OH-] | O.[CH-]=CS(C)=O | 14.4 ± 0.4